Calculated reactions, lowest barriers found (gas phase, no zero-point energy; from a machine-learned potential, ±0.03 eV)

Start: C=N/C(C)=C1/NN1C

| product | barrier (eV) | reaction energy (eV) | kind |
|---|---|---|---|
| CC1=NCN(C)C1=N | 0.87 | -3.27 | [1,5] shift of a group |